Lowest calculated barriers found (gas phase, electronic energies; reactants and products apart; closed-shell steps only)

From CCC(Br)C=N.Cc1cc(S)co1
1. CC[C@H](Br)[C@H](N)Sc1coc(C)c1; Ea = 25 ± 1 kcal/mol, ΔE = -20 ± 1 kcal/mol  (addition)
2. CC/C(Br)=C\N[C@H]1C(S)=CO[C@@H]1C; Ea = 49 ± 1 kcal/mol, ΔE = 2 ± 1 kcal/mol  (addition)
3. C[C@]1(CC[C@@H](Br)C=N)C=C(S)CO1; Ea = 64 ± 1 kcal/mol, ΔE = -4 ± 1 kcal/mol  (addition)

From C=C(O)S/C(=C\C)CC
1. C=C=O.CCC(=S)CC; Ea = 35 ± 1 kcal/mol, ΔE = 13 ± 1 kcal/mol  (loss of ketene)
2. C=C[C@]1(CC)S[C@@]1(C)O; Ea = 47 ± 1 kcal/mol, ΔE = -2 ± 1 kcal/mol
3. C/C=C(\S)CC.C=C=O; Ea = 48 ± 1 kcal/mol, ΔE = 15 ± 1 kcal/mol  (loss of ketene)
4. C/C=C(/CC)SC(C)=O; Ea = 53 ± 1 kcal/mol, ΔE = -18 ± 1 kcal/mol  ([1,3] hydrogen shift)
5. CC(O)=S.CC=C=CC; Ea = 55 ± 1 kcal/mol, ΔE = 20 ± 1 kcal/mol
6. CC[C-]1[S+]=C(O)CC1C; Ea = 57 ± 1 kcal/mol, ΔE = 26 ± 2 kcal/mol  (ring closure (ring of 5))
7. C=CC(=S)CC.C=CO; Ea = 58 ± 1 kcal/mol, ΔE = 22 ± 1 kcal/mol
8. C=C1O[C@H](C)[C@H](CC)S1; Ea = 59 ± 2 kcal/mol, ΔE = -12 ± 1 kcal/mol
9. C#CO.CCC(=S)CC; Ea = 70 ± 1 kcal/mol, ΔE = 47 ± 1 kcal/mol

From O=C(Br)[C@]12CC[C@@H](Cl)[C@H]1O2
1. O=C=C1CC[C@@H](Cl)[C@H](Br)O1; Ea = 54 ± 1 kcal/mol, ΔE = 12 ± 1 kcal/mol
2. Cl.O=C(Br)[C@]12CC=C[C@H]1O2; Ea = 66 ± 1 kcal/mol, ΔE = 20 ± 1 kcal/mol  (loss of hydrogen chloride)
3. O=C(Br)C1=CC[C@@H](Cl)[C@H]1O; Ea = 69 ± 1 kcal/mol, ΔE = -12 ± 1 kcal/mol
4. O/C(Br)=C1\CCC(Cl)=CO1; Ea = 81 ± 1 kcal/mol, ΔE = 14 ± 1 kcal/mol

From CC#CC(O)F.P[C@]12C[C@H]1[C@@H]2Br
1. C/C(=C\[C@H](O)F)P[C@]12C[C@H]1[C@@H]2Br; Ea = 46 ± 1 kcal/mol, ΔE = -38 ± 1 kcal/mol  (addition)
2. C/C=C(/P[C@]12C[C@H]1[C@@H]2Br)[C@H](O)F; Ea = 50 ± 1 kcal/mol, ΔE = -38 ± 1 kcal/mol  (addition)

From C/C=C/B(O)CC
1. C/C=C/BO.C=C; Ea = 55 ± 1 kcal/mol, ΔE = 33 ± 1 kcal/mol  (loss of ethylene)
2. CCB1OC1CC; Ea = 72 ± 1 kcal/mol, ΔE = 28 ± 1 kcal/mol
3. CC[C@H]1B(O)[C@@H]1C; Ea = 90 ± 1 kcal/mol, ΔE = 29 ± 1 kcal/mol
4. CC1CCB(O)C1; Ea = 95 ± 1 kcal/mol, ΔE = -12 ± 1 kcal/mol

From C=C(O)N(C(=C)CC)C(C)Br
1. Br.C=CN(C(=C)O)C(=C)CC; Ea = 30 ± 1 kcal/mol, ΔE = 23 ± 1 kcal/mol  (loss of hydrogen bromide)
2. C=C(CC)NC(C)Br.C=C=O; Ea = 42 ± 1 kcal/mol, ΔE = 12 ± 1 kcal/mol  (loss of ketene)
3. C=C(CC)N(C(C)=O)C(C)Br; Ea = 47 ± 1 kcal/mol, ΔE = -21 ± 1 kcal/mol  ([1,3] hydrogen shift)
4. C=C=O.CC/C(C)=N/C(C)Br; Ea = 48 ± 1 kcal/mol, ΔE = 11 ± 1 kcal/mol  (loss of ketene)

From C[Si@H]1CC=C[C@@H](OO)C1
1. C=C/C=C\C[SiH](C)OO; Ea = 43 ± 1 kcal/mol, ΔE = -11 ± 1 kcal/mol

From FCCC1=CSC[SiH2]O1
1. C=CC1=CSC[SiH2]O1.F; Ea = 64 ± 1 kcal/mol, ΔE = 9 ± 1 kcal/mol  (loss of hydrogen fluoride)
2. C[SiH]1OC(CCF)=CS1; Ea = 64 ± 1 kcal/mol, ΔE = -27 ± 1 kcal/mol
3. FCCC1C=[S+]C[SiH-]O1; Ea = 69 ± 2 kcal/mol, ΔE = 50 ± 2 kcal/mol  (hydrogen shift)
4. [O-][Si@H]1C[S+]=C[C@H]1CCF; Ea = 82 ± 1 kcal/mol, ΔE = 23 ± 1 kcal/mol
5. O[SiH2]CSC=C=CCF; Ea = 82 ± 1 kcal/mol, ΔE = 27 ± 1 kcal/mol

From C=C1S[C@H](C)NN[C@@]1(C)O
1. C=C(S)C(C)(O)N/N=C/C; Ea = 45 ± 1 kcal/mol, ΔE = 9 ± 1 kcal/mol

From CC1=CCC2COC1=C2P
1. C=C/C(C)=C1\OCC=C1P; Ea = 27 ± 1 kcal/mol, ΔE = -36 ± 1 kcal/mol  (ring opening)
2. CC1=CC[C@H]2CO[C@@H]1C2=P; Ea = 29 ± 1 kcal/mol, ΔE = -45 ± 1 kcal/mol  ([1,3] hydrogen shift)
3. CC1=C2OCC(CC1)C2=P; Ea = 36 ± 1 kcal/mol, ΔE = -8 ± 1 kcal/mol  ([1,5] hydrogen shift)
4. CC1=C2OC[C@H](C=C1)[C@H]2P; Ea = 59 ± 2 kcal/mol, ΔE = 5 ± 1 kcal/mol  ([1,5] hydrogen shift)

From C[C@](S)(C#CCl)N1O[C@H]1S
1. CC(S)(C#CCl)NOC=S; Ea = 37 ± 1 kcal/mol, ΔE = -13 ± 1 kcal/mol
2. CC(S)(C#CCl)N(O)C=S; Ea = 41 ± 1 kcal/mol, ΔE = -21 ± 1 kcal/mol

From FC1=C=CCNO1
1. C#CC(=O)F.C=N; Ea = 8 ± 1 kcal/mol, ΔE = -41 ± 1 kcal/mol  (retro-[4+2] cycloaddition)